Calculated reaction path (electronic energies, gas phase; ±0.5 kcal/mol)

C=CSB(C)C → CB(C)CC=S ([1,3] shift of a group)

Start (Å)
C -1.17 2.11 -2.11
C -0.85 1.05 -1.37
S -0.35 1.21 0.31
B 0.33 -0.37 0.78
C 0.40 -1.60 -0.20
C 0.84 -0.47 2.26
H -1.50 1.99 -3.13
H -1.12 3.12 -1.72
H -0.91 0.05 -1.76
H 1.03 -2.40 0.21
H -0.60 -2.02 -0.34
H 0.78 -1.34 -1.19
H 1.91 -0.70 2.25
H 0.69 0.43 2.86
H 0.37 -1.31 2.76

Saddle point (Å), 27 kcal/mol above the start
C -0.75 1.09 -0.85
C 0.61 1.08 -1.26
S 1.86 1.33 -0.19
B 0.02 -0.11 0.12
C 0.27 -1.57 -0.42
C -0.27 0.12 1.66
H -1.48 0.76 -1.58
H -1.07 1.85 -0.15
H 0.83 0.59 -2.20
H 1.03 -2.09 0.16
H -0.66 -2.13 -0.29
H 0.54 -1.65 -1.48
H 0.45 -0.40 2.28
H -0.29 1.17 1.96
H -1.25 -0.31 1.87

Product (Å), 18 kcal/mol from the start
C -0.49 0.99 -0.74
C 0.88 1.34 -1.21
S 1.87 2.40 -0.49
B -0.25 -0.30 0.18
C -0.07 -1.70 -0.48
C -0.24 -0.08 1.73
H -1.11 0.72 -1.60
H -0.92 1.81 -0.18
H 1.24 0.77 -2.06
H 0.62 -2.35 0.06
H -1.05 -2.19 -0.42
H 0.20 -1.68 -1.53
H 0.11 -0.93 2.31
H 0.34 0.80 1.99
H -1.27 0.14 2.05

Changing bonds at start, saddle and product (Å; atoms numbered as listed): S3–B4 1.79, 2.36, 3.50; C1–B4 4.10, 1.72, 1.60